Calculated relative energies of isomers, kcal/mol (gas phase, electronic energies; best shapes found; machine-learned potential, ±0.8 kcal/mol)

| isomer | energy |
|---|---|
| N#CN(S)C#CC(=O)F | 0.0 |
| N#C[N+]([S-])=C=CC(=O)F | 13.4 |
| N#COC(F)=C=C=NS | 21.0 |
| N#CN([S-])C#CC(=[OH+])F | 36.8 |

| isomer | energy |
|---|---|
| CCC/C(COC(=O)S)=N\C | 0.0 |
| C/N=C(/CO)CC(C)C(=O)S | 2.0 |
| C/N=C(/CO)CC(C)C(O)=S | 4.3 |
| C/N=C1/CO[C@](O)(S)[C@H](C)C1 | 5.9 |
| CNC1=CO[C@](O)(S)[C@H](C)C1 | 7.3 |
| C=NC(=C)COC(O)(S)CC | 28.7 |